Lowest calculated barriers found (gas phase, electronic energies; relative to separate molecules; machine-learned potential)

From C=C/C=C/OC.O=C(F)Cc1ccc(Cl)cc1

| product | reaction energy (kJ/mol) | barrier (kJ/mol) | kind |
|---|---|---|---|
| CO[C@H]1C=CC[C@@H]2C(CC(=O)F)=CC=C(Cl)[C@H]12 | -30 ± 5 | 159 ± 5 | [4+2] cycloaddition |

From C=C/C=C/OC.O=C(F)CCCl

| product | reaction energy (kJ/mol) | barrier (kJ/mol) | kind |
|---|---|---|---|
| CO[C@H]1C=CCO[C@@]1(F)CCCl | -41 ± 4 | 162 ± 4 | [4+2] cycloaddition |
| C/C=C\[C@H](OC)[C@H](CCl)C(=O)F | -70 ± 4 | 195 ± 4 | addition |
| COC/C=C\CC(CCl)C(=O)F | -61 ± 4 | 225 ± 9 | addition |